Calculated start, saddle point and product (electronic energies, gas phase; ±0.6 kcal/mol)

CCOCCSC(C)O → CC=O.CCOCCS (loss of acetaldehyde)

Reactant (Å):
C -1.05 -2.86 0.15
C -1.04 -1.85 1.27
O -0.15 -0.81 0.92
C -0.10 0.19 1.91
C 0.76 1.33 1.41
S 0.08 2.20 -0.02
C 0.78 1.18 -1.36
C 0.16 1.64 -2.66
O 2.18 1.23 -1.38
H -1.75 -3.67 0.38
H -0.06 -3.29 0.00
H -1.37 -2.39 -0.78
H -0.72 -2.32 2.21
H -2.04 -1.44 1.43
H -1.11 0.55 2.12
H 0.32 -0.21 2.84
H 0.86 2.07 2.20
H 1.76 0.98 1.15
H 0.53 0.14 -1.15
H 0.58 1.07 -3.48
H -0.92 1.51 -2.65
H 0.37 2.70 -2.83
H 2.44 2.16 -1.46

Transition state (Å), 49.7 kcal/mol above it:
C -1.39 -2.66 0.21
C -1.25 -1.63 1.30
O -0.28 -0.68 0.90
C -0.05 0.29 1.89
C 0.98 1.27 1.37
S 0.35 2.25 -0.02
C 1.16 0.92 -1.60
C 0.34 1.27 -2.81
O 2.35 1.43 -1.47
H -2.13 -3.41 0.49
H -0.44 -3.16 0.03
H -1.71 -2.19 -0.72
H -0.93 -2.11 2.24
H -2.20 -1.13 1.49
H -0.98 0.81 2.14
H 0.33 -0.18 2.80
H 1.25 1.96 2.16
H 1.88 0.75 1.04
H 0.96 -0.05 -1.15
H 0.79 0.74 -3.65
H -0.69 0.96 -2.70
H 0.40 2.33 -3.01
H 1.76 2.35 -0.69

Product (Å), at 11.4 kcal/mol:
C -1.55 -2.13 -0.20
C -1.36 -1.27 1.03
O -0.39 -0.28 0.74
C -0.15 0.56 1.85
C 0.84 1.62 1.46
S 0.07 2.76 0.27
C 1.74 -0.12 -1.56
C 0.69 0.30 -2.54
O 2.68 0.56 -1.23
H -2.28 -2.91 -0.01
H -0.61 -2.60 -0.48
H -1.90 -1.52 -1.03
H -1.03 -1.88 1.88
H -2.30 -0.79 1.31
H -1.10 1.02 2.18
H 0.25 -0.02 2.69
H 1.14 2.18 2.35
H 1.72 1.17 1.00
H 1.59 -1.12 -1.11
H 0.58 -0.47 -3.31
H -0.25 0.38 -2.01
H 0.95 1.26 -2.98
H 1.19 3.42 -0.06

Changing bonds at start, saddle and product (Å; atoms numbered as listed): S6–C7 1.82, 2.21, 3.80; O9–H23 0.96, 1.35, 3.43; S6–H23 2.76, 1.56, 1.34